Calculated reactions (electronic energies, gas phase)

reactant: C1OC[CH:3]2C(=[N:1]1)[O:2]2
product: C1OC[CH:3]2C(=[O:2])[N:1]12
bonds: broken O2–C3; formed N1–C3
reaction energy: -1.27 ± 0.02 eV
barrier: 0.48 ± 0.09 eV

reactant: C1O[CH2:1]N=C2[O:2][CH:3]12
product: C1O[CH:1]=NC(=[O:2])[CH2:3]1
bonds: broken C1–H4, O2–C3; formed C3–H4
reaction energy: -2.93 ± 0.02 eV
barrier: 1.06 ± 0.02 eV

reactant: C1N=[C:1]2[O:2][CH:3]2CO1
product: C([N+]#[C-:1])OC[CH:3]=[O:2]
bonds: broken C1–O2, C1–C3
reaction energy: -1.10 ± 0.02 eV
barrier: 1.55 ± 0.02 eV